Calculated reactions (gas phase, no zero-point energy; reactants and products apart; closed-shell steps only; from a machine-learned potential)

reactant: C1NC1C[CH3:1].C[P:2](C)[CH3:3]
product: C[P:2](C)[CH2:1]CC1CN1.[CH4:3]
bonds: broken C1–H4, P2–C3; formed C1–P2, H4–C3
barrier: 4.78 ± 0.03 eV
reaction energy: -0.06 ± 0.03 eV

* * *

reactant: C[C:2]1([CH3:3])C(N)CCC(=[CH2:1])[O:4]1
product: C[C:2](C(N)CCC([CH3:1])=[O:4])=[CH2:3]
bonds: broken C2–O4, C3–H5; formed C1–H5
barrier: 2.08 ± 0.03 eV
reaction energy: 0.08 ± 0.03 eV

reactant: C[C:3]1(C)[CH:2](N)CCC(=[CH2:1])[O:4]1
product: C[C:3](C)=[C:2](N)CCC([CH3:1])=[O:4]
bonds: broken C2–H5, C3–O4; formed C1–H5
barrier: 3.02 ± 0.09 eV
reaction energy: -0.13 ± 0.03 eV

reactant: C[C:4]1(C)[CH:2]([NH2:3])CCC(=[CH2:1])[O:5]1
product: C[C:4](C)=[CH:2]CCC([CH2:1][NH2:3])=[O:5]
bonds: broken C2–N3, C4–O5; formed C1–N3
barrier: 4.08 ± 0.09 eV
reaction energy: 0.12 ± 0.03 eV

reactant: C=C1CC[CH:1]([NH2:2])[C:3](C)(C)O1
product: C=C(CC[CH:1]=[NH:2])O[CH:3](C)C
bonds: broken C1–C3, N2–H4; formed C3–H4
barrier: 4.46 ± 0.03 eV
reaction energy: 0.70 ± 0.03 eV

reactant: C=C1C[CH2:1][CH:2]([NH2:3])C(C)(C)O1
product: C=C(C[CH3:1])OC(C)(C)[CH:2]=[NH:3]
bonds: broken C1–C2, N3–H4; formed C1–H4
barrier: 4.53 ± 0.03 eV
reaction energy: 0.69 ± 0.03 eV

* * *

reactant: C[C:1](C1CN1)=[O:2].C[NH2:3]
product: C[C@:1]([C@@H]1CN1)([OH:2])[NH:3]C
bonds: broken N3–H4; formed C1–N3, O2–H4
barrier: 1.15 ± 0.02 eV
reaction energy: -0.49 ± 0.02 eV

reactant: C[C:2](=O)[CH:1]1CN1.C[NH2:3]
product: C1N[CH2:1]1.C[C:2](=O)[NH:3]C
bonds: broken C1–C2, N3–H4; formed C1–H4, C2–N3
barrier: 2.85 ± 0.02 eV
reaction energy: -0.39 ± 0.02 eV